Calculated reactions and barriers (gas phase, electronic energies; reactants and products apart; machine-learned potential, ±0.7 kcal/mol)

C/[C:3](C=O)=N/[OH:4].CNS[N:1]=[C:2]=O → CNS[NH:1][C:2](=O)[C:3](C)(C=O)N=[O:4] (addition): broken O4–H5; formed N1–H5, C2–C3; barrier 30.9 kcal/mol   ΔE = 1.4 kcal/mol


CCOC1=N[N:1](C)[C:2]1(C)N → CCOC(/N=[N:1]/C)=[C:2](/C)N (ring opening): broken N1–C2; barrier 24.1 kcal/mol   ΔE = -6.0 kcal/mol

CCO[C:1]1=NN(C)[C:2]1(C)[NH2:3] → CCO/[CH:1]=N/N(C)[C:2](C)=[NH:3] (rearrangement): broken C1–C2, N3–H4; formed C1–H4; barrier 41.7 kcal/mol   ΔE = -10.6 kcal/mol

CCOC1=N[N:1](C)[C:2]1(C)[NH2:3] → CCO/C(=N/[NH:1]C)[C:2](C)=[NH:3] (rearrangement): broken N1–C2, N3–H4; formed N1–H4; barrier 50.2 kcal/mol   ΔE = -10.9 kcal/mol

CCOC1=N[N:1](C)[C:2]1(N)[CH3:3] → CCO/C(=N/[NH:1]C)[C:2](N)=[CH2:3] (rearrangement): broken N1–C2, C3–H4; formed N1–H4; barrier 62.5 kcal/mol   ΔE = -6.2 kcal/mol

CN1N=C([O:3][CH2:2][CH3:1])C1(C)N → CN1N=C([OH:3])C1(C)N.[CH2:1]=[CH2:2] (loss of ethylene): broken C1–H4, C2–O3; formed O3–H4; barrier 67.5 kcal/mol   ΔE = 19.5 kcal/mol


C[C@H](Cl)[O:1][C@:2](N)(C=O)[CH3:3] → CC(Cl)[OH:1].N[C:2](C=O)=[CH2:3] (fragmentation): broken O1–C2, C3–H4; formed O1–H4; barrier 48.0 kcal/mol   ΔE = 13.5 kcal/mol

C[C@H](Cl)O[C@:1](C=O)([CH3:2])[NH2:3] → CC(Cl)O[C:1](C=O)=[CH2:2].[NH3:3] (loss of ammonia): broken C1–N3, C2–H4; formed N3–H4; barrier 77.2 kcal/mol   ΔE = 20.4 kcal/mol

C[C@@](N)(C=O)[O:3][C@@H:2](Cl)[CH3:1] → CC(N)(C=O)[OH:3].Cl[CH:2]=[CH2:1] (fragmentation): broken C1–H4, C2–O3; formed O3–H4; barrier 77.8 kcal/mol   ΔE = 21.0 kcal/mol

C[C@](N)(O[C@@H](Cl)[CH3:1])[CH:2]=[O:3] → C[C@]1(N)O[C@@H](Cl)[CH2:1][C@H:2]1[OH:3] (rearrangement): broken C1–H4; formed C1–C2, O3–H4; barrier 85.1 kcal/mol   ΔE = -9.8 kcal/mol